Calculated reaction energies (gas phase, electronic energies; products apart; closed-shell steps only; machine-learned potential, ±0.6 kcal/mol)

{
  "reactant": "CCON(C)OCNC",
  "reactions_kcal_mol": [
    {
      "product": "CCOCNC.CN=O",
      "reaction_energy": -3.7
    },
    {
      "product": "C=NOCC.CNCO",
      "reaction_energy": -16.9
    },
    {
      "product": "C=NOCNC.CCO",
      "reaction_energy": -18.4,
      "type": "loss of ethanol"
    },
    {
      "product": "C=C.CNCON(C)O",
      "reaction_energy": 17.1,
      "type": "loss of ethylene"
    }
  ]
}